Computed reactions and their energies (gas phase, no zero-point energy; relative to separate molecules; from a machine-learned potential, ±0.8 kcal/mol)

Reactant: C#[N+][O-].CC(=O)CCC(=O)Cl
Product: CC1(CCC(=O)Cl)OC=NO1
Reaction energy: -35 kcal/mol

Reactant: C#[N+][O-].CC(=O)CCC(=O)Cl
Product: CC(=O)CCC1(Cl)OC=NO1
Reaction energy: -29 kcal/mol

Reactant: C#[N+][O-].CC(=O)CCC(=O)Cl
Product: CC(=O)CCC(=O)O/N=C\Cl
Reaction energy: -31 kcal/mol

Reactant: CC#CCC(=O)Cl.CC(=O)O
Product: CC#CCC(O)(Cl)OC(C)=O
Reaction energy: -3 kcal/mol

Reactant: CC#CCC(=O)Cl.CC(=O)O
Product: CC#C/C=C(\Cl)OC(C)(O)O
Reaction energy: 19 kcal/mol

Reactant: CC#CCC(=O)Cl.CC(=O)O
Product: C=C=C(CC(=O)Cl)C(C)(O)O
Reaction energy: 0 kcal/mol